Calculated reactions and barriers (gas phase, no zero-point energy; relative to the pair in contact; products in contact; from a machine-learned potential, ±0.5 kcal/mol)

reactant: OCC/[CH:1]=C/[CH2:2][Cl:3].[Cl-:4]
product: OCC[CH:1](C=[CH2:2])[Cl:4].[Cl-:3]
bonds: broken C2-Cl3; formed C1-Cl4
barrier: 29.2 kcal/mol
reaction energy: 7.7 kcal/mol

reactant: OCC/C=[CH:1]/[CH2:2][Cl:3].[Cl-]
product: OCCC=[C:1]=[CH2:2].[Cl-].[ClH:3]
bonds: broken C1-H4, C2-Cl3; formed Cl3-H4
barrier: 46.2 kcal/mol
reaction energy: 15.6 kcal/mol

reactant: ClC/C=C/C[CH2:1][OH:2].[Cl-:3]
product: ClC/C=C/C[CH2:1][Cl:3].[OH-:2]
bonds: broken C1-O2; formed C1-Cl3
barrier: 59.5 kcal/mol
reaction energy: 52.9 kcal/mol

reactant: FC/[CH:1]=C/[CH2:2][Cl:3].[Cl-:4]
product: FC[CH:1](C=[CH2:2])[Cl:4].[Cl-:3]
bonds: broken C2-Cl3; formed C1-Cl4
barrier: 18.4 kcal/mol
reaction energy: -1.4 kcal/mol

reactant: ClC/C=C/[CH2:1][F:2].[Cl-:3]
product: ClC/C=C/[CH2:1][Cl:3].[F-:2]
bonds: broken C1-F2; formed C1-Cl3
barrier: 29.2 kcal/mol
reaction energy: 20.5 kcal/mol

reactant: F[CH2:3]/C=C/[CH2:1][Cl:2].[Cl-:4]
product: F/[CH:3]=C/C=[CH2:1].[Cl-:2].[ClH:4]
bonds: broken C1-Cl2, C3-H5; formed H5-Cl4
barrier: 31.3 kcal/mol
reaction energy: 10.0 kcal/mol

reactant: FC/C=[CH:1]/[CH2:2][Cl:3].[Cl-:4]
product: FCC=[C:1]=[CH2:2].[Cl-:3].[ClH:4]
bonds: broken C1-H5, C2-Cl3; formed H5-Cl4
barrier: 34.2 kcal/mol
reaction energy: 8.9 kcal/mol

reactant: ClC/[CH:1]=C/[CH2:2][F:3].[Cl-:4]
product: ClC[CH:1](C=[CH2:2])[Cl:4].[F-:3]
bonds: broken C2-F3; formed C1-Cl4
barrier: 36.1 kcal/mol
reaction energy: 21.0 kcal/mol

reactant: CC(=O)/[CH:1]=C/[CH2:2][Cl:3].[Cl-:4]
product: CC(=O)[CH:1](C=[CH2:2])[Cl:4].[Cl-:3]
bonds: broken C2-Cl3; formed C1-Cl4
barrier: 24.6 kcal/mol
reaction energy: 2.5 kcal/mol